Computed reactions, easiest found (gas phase, electronic energies)

Reactant: CC(C)(C)[C@@H]1O[C@@H]1Br
Product: CC(C)(C)C(Br)C=O
Reaction energy: -99 ± 2 kJ/mol
Barrier: 152 ± 2 kJ/mol

Reactant: CC(C)(C)[C@@H]1O[C@@H]1Br
Product: CC(C)(C)CC(=O)Br
Reaction energy: -147 ± 2 kJ/mol
Barrier: 243 ± 9 kJ/mol

Reactant: CC(C)(C)[C@@H]1O[C@@H]1Br
Product: CC(C)(C)C(=O)CBr
Reaction energy: -109 ± 2 kJ/mol
Barrier: 251 ± 9 kJ/mol